[3,3] sigmatropic shift: 6 computed examples (electronic energies, gas phase; from a machine-learned potential)

(barrier, reaction energy; kcal/mol)
- C/C=C/CC(C)(N=O)NC → C=CC(C)O/N=C(/C)NC: 23.9 ± 0.8, -15.4 ± 0.7
- O=c1cc(O)oo1 → O=C(O)C1OC1=O: 24.4 ± 2.1, -37.0 ± 0.3
- CC1=C=C(Cl)C(=S)N=CC1 → C[C@]1(C#CCl)C[C@H]1N=C=S: 24.6 ± 0.7, -4.4 ± 0.7
- C#CC(CCl)SC(=S)SC → CSC(=S)SC=C=CCCl: 27.2 ± 0.7, -1.6 ± 0.7
- C#COC(F)=C=C(C)C#C → C#CC(C)(C#CF)C=C=O: 28.5 ± 0.7, -20.5 ± 0.7
- C/N=C(/Cl)C1CC1=O → C=C1C=C(Cl)N(C)O1: 40.5 ± 2.1, +9.4 ± 0.6